Loss of propene, calculated (electronic energies, gas phase; products apart; closed-shell steps only; ±0.5 kcal/mol)

reaction energy, barrier in kcal/mol
- CC#CCOC(=O)OCCC → C=CC.CC#CCOC(=O)O: 15, 53
- CCCOC(=O)OCCCO → C=CC.O=C(O)OCCCO: 15, 53
- CCCOC(=O)OCCC#N → C=CC.N#CCCOC(=O)O: 16, 52
- COC(=O)OCC(C)C → C=CC.COC(=O)OC: 27, 93
- CCCOC(=O)OCCC(=O)O → C=CC.O=C(O)CCOC(=O)O: 16, 53
- CCCOC(=O)OCCOC → C=CC.COCCOC(=O)O: 15, 53
- C=CC[C@](N)(O)[C@H](C)F → C=CC.CC(F)C(N)=O: -2, 44
- CCCOC(=O)OCC → C=CC.CCOC(=O)O: 15, 52
- C=CCC(C)(Cl)C(=O)SC=C → C=CC.C=CSC(=O)C(=C)Cl: 28, 57
- CCCOC(=O)OC → C=CC.COC(=O)O: 15, 52